Easiest reactions found, calculated (gas phase, electronic energies; products apart; machine-learned potential)

Reactant: CCN(CO)C(C)ONC
Product: C/C=N\CC.C=O.CNO
Barrier: 155 ± 3 kJ/mol
Reaction energy: 155 ± 3 kJ/mol

Reactant: CCN(CO)C(C)ONC
Product: C/C=N/CC.C=O.C[NH2+][O-]
Barrier: 169 ± 3 kJ/mol
Reaction energy: 224 ± 3 kJ/mol

Reactant: CCN(CO)C(C)ONC
Product: C=O.CCNC(C)ONC
Barrier: 177 ± 3 kJ/mol
Reaction energy: 76 ± 3 kJ/mol

Reactant: CCN(CO)C(C)ONC
Product: C=C.CNOC(C)NCO
Barrier: 322 ± 3 kJ/mol
Reaction energy: 79 ± 3 kJ/mol

* * *

Reactant: CS(=O)C#N
Product: [CH2-][S+](O)C#N
Barrier: 222 ± 2 kJ/mol
Reaction energy: 124 ± 2 kJ/mol

Reactant: CS(=O)C#N
Product: C#N.C=S=O
Barrier: 296 ± 1 kJ/mol
Reaction energy: 32 ± 2 kJ/mol